Calculated relative energies of isomers, kJ/mol (gas phase, no zero-point energy; best shapes found; from a machine-learned potential)

| isomer | energy |
|---|---|
| CC[C@H]1CN(N)[C@H](F)S1 | 0 |
| C[C@H]1CCN(N)[C@@H](F)S1 | 3 ± 3 |
| C/C=C/CN(N)C(F)S | 90 ± 3 |

| isomer | energy |
|---|---|
| CCCC([SiH3])C(=N)C[SiH3] | 0 |
| CCCC([SiH3])/C(N)=C/[SiH3] | 2 ± 3 |
| CCCC([SiH2-])C(=[NH2+])C[SiH3] | 125 ± 3 |
| CCCC([SiH3])C(=[NH2+])C[SiH2-] | 128 ± 3 |

| isomer | energy |
|---|---|
| C=CC1CNN=C1OC | 0 |
| CO[C@]12N=NC[C@H]1[C@H]2C | 54 ± 3 |
| COC1=NN2C[C@H]1[C@H]2C | 115 ± 3 |

| isomer | energy |
|---|---|
| CC(=O)C(C)C#CCF | 0 |
| C=C(O)C(C)C#CCF | 52 ± 3 |
| C[C@H]1C(=C=CF)[C@]1(C)O | 133 ± 3 |

| isomer | energy |
|---|---|
| OC1=C(S)CSC1F | 0 |
| O=C(CF)C(=S)CS | 59 ± 2 |
| O/C(CF)=C(\S)C=S | 63 ± 2 |
| O/C(=C\F)C(=S)CS | 69 ± 2 |
| O/C(=C\F)C1(S)CS1 | 99 ± 2 |

| isomer | energy |
|---|---|
| CNC1=C(NC=C=O)OCC1 | 0 |
| CN/C(=C\CO)C1=NC1C=O | 40 ± 3 |
| CNC(=C=NC=C=O)CCO | 71 ± 3 |

| isomer | energy |
|---|---|
| CC(C)=C(N)C=S | 0 |
| CC(C)=C=CSN | 110 ± 2 |
| CC(C)=C[CH-][S+]=N | 111 ± 2 |
| C#CC(C)(C)SN | 125 ± 2 |

| isomer | energy |
|---|---|
| C=C(C)C1(N)CCCC1 | 0 |
| C=C(C)C(=N)CCCC | 26 ± 3 |
| CC1(C)NC12CCCC2 | 29 ± 3 |

| isomer | energy |
|---|---|
| CC(S)C(=S)S | 0 |
| CS/C(S)=C/S | 30 ± 2 |
| C[SH+]/C([S-])=C/S | 149 ± 2 |

| isomer | energy |
|---|---|
| CO/C=C/C(=N\S)OC | 0 |
| C=C/C(=N\SOC)OC | 29 ± 9 |
| COC/C=C(\N=S)OC | 126 ± 9 |